[R]CC(O)CCl: computed barriers against R (gas phase, electronic energies; products apart; closed-shell steps only; lowest routes found; ±2 kJ/mol)

R = silyl: OC(C[SiH3])CCl → C[SiH3].O=CCCl

barrier, reaction energy (kJ/mol)
- silyl  368  69
- propynyl  387  77
- methyl  393  76
- acetamido  396  88
- bromo  399  81
- methoxymethyl  399  78